Calculated reaction path (electronic energies, gas phase; machine-learned potential, ±0.02 eV)

C=C(C)C#N.C[O-] → CO.[CH-]=C(C)C#N (hydrogen transfer between molecules)

15
reactant, positions in Å
C 0.62 0.29 1.29
C 1.26 -0.49 0.39
C 0.94 -0.44 -1.07
C 2.28 -1.40 0.83
N 3.11 -2.15 1.15
H 0.88 0.21 2.34
H -0.15 0.99 0.90
H 0.57 -1.40 -1.42
H 0.18 0.34 -1.22
H 1.84 -0.20 -1.65
C -2.31 0.88 -0.29
O -1.25 1.73 -0.36
H -2.72 0.56 -1.28
H -3.19 1.29 0.26
H -2.09 -0.09 0.24

15
transition state, 0.22 eV above the reactant
C 0.59 0.26 1.10
C 1.29 -0.51 0.23
C 1.02 -0.52 -1.25
C 2.34 -1.39 0.67
N 3.19 -2.11 1.02
H 0.92 0.14 2.14
H -0.42 1.13 0.60
H 0.70 -1.51 -1.60
H 0.23 0.21 -1.46
H 1.91 -0.25 -1.82
C -2.39 0.92 0.10
O -1.29 1.76 0.09
H -2.76 0.69 -0.92
H -3.24 1.35 0.65
H -2.16 -0.05 0.57

15
product, 0.19 eV relative to the reactant
C 0.64 0.23 1.10
C 1.31 -0.58 0.24
C 1.06 -0.60 -1.25
C 2.33 -1.49 0.69
N 3.15 -2.24 1.05
H 1.00 0.07 2.13
H -0.54 1.33 0.50
H 0.72 -1.59 -1.59
H 0.29 0.14 -1.48
H 1.96 -0.36 -1.82
C -2.42 1.02 0.11
O -1.32 1.88 0.09
H -2.77 0.79 -0.91
H -3.27 1.46 0.65
H -2.17 0.07 0.60

Bond lengths, start to saddle to product (Å; atoms in order): C1–H7 1.11, 1.43, 1.72; H7–O12 1.83, 1.19, 1.04


C=C(C)C(N)SN → CC(C)(C=N)SN

17
reactant, positions in Å
C 1.39 -0.85 0.71
C 0.86 0.26 0.20
C 1.20 1.62 0.75
C -0.10 0.24 -0.95
N -0.12 -1.01 -1.65
S -1.78 0.75 -0.34
N -2.17 -0.68 0.49
H 2.06 -0.81 1.56
H 1.18 -1.82 0.29
H 0.30 2.17 1.03
H 1.85 1.54 1.62
H 1.71 2.22 -0.01
H 0.15 1.05 -1.65
H -0.73 -0.93 -2.46
H -0.53 -1.71 -1.05
H -2.21 -0.54 1.49
H -3.04 -1.06 0.16

17
transition state, 1.64 eV above the reactant
C 0.69 -0.83 0.90
C 0.60 0.36 0.14
C 1.10 1.68 0.63
C -0.15 0.29 -1.11
N -0.13 -0.91 -1.86
S -1.78 0.56 -0.12
N -1.92 -0.98 0.46
H 1.17 -0.75 1.86
H 0.97 -1.73 0.35
H 0.57 2.51 0.16
H 0.98 1.77 1.71
H 2.16 1.78 0.40
H -0.07 1.17 -1.73
H -0.74 -0.83 -2.66
H -0.49 -1.68 -1.30
H -0.56 -1.09 0.98
H -2.39 -0.89 1.37

17
product, -0.28 eV relative to the reactant
C 0.83 -0.75 0.94
C 0.20 0.38 0.14
C 0.93 1.70 0.34
C 0.05 0.07 -1.31
N -0.01 -1.13 -1.74
S -1.53 0.71 0.69
N -2.32 -0.77 0.52
H 0.83 -0.50 2.00
H 1.86 -0.90 0.60
H 0.44 2.51 -0.20
H 0.95 1.97 1.40
H 1.96 1.62 -0.01
H -0.06 0.94 -1.96
H -0.16 -1.14 -2.74
H -2.26 -1.12 -0.43
H 0.30 -1.68 0.78
H -1.98 -1.46 1.16

Changing bonds at start, saddle and product (Å; atoms numbered as listed): C4–S6 1.86, 1.92, 2.63; N5–H15 1.01, 1.01, 2.60; N7–H16 1.01, 1.46, 2.79; C1–H16 3.69, 1.28, 1.09; C2–S6 2.74, 2.41, 1.84; N7–H15 2.47, 2.38, 1.01


C#COCC(=C)C(C)=S → C=C(CC=C=O)C(C)=S ([3,3] sigmatropic shift)

17
reactant, positions in Å
C 1.01 2.76 1.34
C 0.45 1.71 1.47
O -0.16 0.56 1.63
C -1.07 0.23 0.56
C -0.35 -0.04 -0.73
C -0.57 0.76 -1.78
C 0.58 -1.19 -0.79
C 0.45 -2.22 0.30
S 1.69 -1.36 -1.97
H 1.52 3.68 1.23
H -1.60 -0.65 0.93
H -1.78 1.05 0.44
H -0.08 0.58 -2.72
H -1.25 1.60 -1.70
H 0.60 -1.76 1.28
H -0.55 -2.66 0.29
H 1.18 -3.01 0.16

17
transition state, 0.68 eV above the reactant
C 0.73 2.34 0.91
C -0.04 2.22 -0.05
O -0.84 1.65 -0.83
C -1.34 0.12 -0.12
C -0.17 -0.39 0.50
C 0.21 0.25 1.66
C 0.77 -1.23 -0.26
C 0.33 -1.69 -1.62
S 2.23 -1.67 0.33
H 1.40 2.86 1.56
H -1.73 -0.34 -1.02
H -2.11 0.52 0.53
H -0.54 0.73 2.28
H 1.17 0.04 2.10
H 1.10 -2.31 -2.07
H -0.59 -2.26 -1.55
H 0.14 -0.83 -2.27

17
product, -1.84 eV relative to the reactant
C 0.80 1.91 0.99
C 0.46 2.42 -0.17
O 0.15 2.85 -1.20
C -1.59 -0.33 0.13
C -0.28 -0.27 0.42
C 0.21 0.62 1.53
C 0.70 -1.06 -0.36
C 0.20 -1.79 -1.57
S 2.27 -1.14 0.07
H 1.55 2.46 1.55
H -1.99 -0.94 -0.67
H -2.31 0.25 0.71
H -0.62 0.84 2.20
H 0.98 0.11 2.09
H 1.03 -2.29 -2.06
H -0.55 -2.53 -1.30
H -0.26 -1.09 -2.27

Changing bonds at start, saddle and product (Å; atoms numbered as listed): O3–C4 1.45, 1.76, 3.87; C1–C6 4.03, 2.28, 1.51